Calculated start, saddle point and product (electronic energies, gas phase; ±2 kJ/mol)

C=CCO/C=C/S → C=CCC(S)C=O ([3,3] sigmatropic shift)

Start (Å)
C 1.2 0.7 2.0
C 0.2 0.2 1.3
O 0.3 -1.1 0.8
C -0.5 -1.4 -0.4
C 0.1 -0.7 -1.6
C -0.6 0.1 -2.4
S 1.2 2.3 2.7
H 2.1 0.1 2.1
H -0.7 0.7 1.1
H -0.5 -2.4 -0.5
H -1.6 -1.0 -0.2
H 1.1 -1.0 -1.8
H -1.6 0.4 -2.1
H -0.2 0.6 -3.2
H -0.1 2.6 2.4

Saddle point (Å), 112 kJ/mol above the start
C 0.8 0.8 1.0
C -0.2 -0.1 1.4
O -0.2 -1.3 1.2
C -0.7 -1.7 -0.7
C 0.3 -0.9 -1.3
C 0.2 0.5 -1.2
S 0.8 2.5 1.3
H 1.8 0.4 0.8
H -1.2 0.4 1.7
H -0.6 -2.7 -0.7
H -1.7 -1.3 -0.5
H 1.2 -1.3 -1.6
H -0.8 1.0 -1.0
H 0.9 1.2 -1.6
H -0.5 2.6 1.6

Product (Å), -84 kJ/mol from the start
C 0.8 0.6 0.7
C 0.1 -0.2 1.7
O 0.6 -1.0 2.4
C -1.0 -1.6 -1.4
C 0.1 -0.9 -1.2
C 0.1 0.5 -0.7
S 0.9 2.3 1.3
H 1.8 0.3 0.7
H -1.0 0.1 1.8
H -0.9 -2.6 -1.8
H -2.0 -1.2 -1.3
H 1.1 -1.3 -1.4
H -0.9 0.9 -0.6
H 0.6 1.2 -1.3
H -0.3 2.7 1.1

Changing bonds at start, saddle and product (Å; atoms numbered as listed): O3–C4 1.43, 1.93, 4.20; C1–C6 4.71, 2.29, 1.53